Hydrogen shift: 6 computed examples (gas phase, no zero-point energy; closed-shell steps only; ±0.6 kcal/mol)

barrier, reaction energy in kcal/mol
C=C1CC=C(SC)NC1 → C=C1[CH-][NH+]=C(SC)CC1: 49.0, +17.1
CSCC1CNCCC1=O → CSCC1C[NH2+]CC=C1[O-]: 61.8, +43.5
C/C=C1/CC(=S)OCS1 → C/C=C1/C=C([S-])OC[SH+]1: 67.9, +53.8
C=C1NC[C@H](C)[C@H]1CF → C=C1[NH2+]CC(C)[C-]1CF: 76.2, +50.8
CB(C)/C(F)=C1/CCS1 → C[B-](C)=C(F)C1=CC[SH+]1: 81.1, +62.5
C=C1NC[C@H](C)[C@H]1CF → C=C1[NH2+]C[C-](C)C1CF: 81.6, +76.1